Isomers by computed energy, eV (gas phase, electronic energies; best shapes found)

| isomer | energy |
|---|---|
| NC/C(C=S)=N\N | 0.00 |
| N/N=C1\CNSC1 | 0.14 ± 0.02 |
| NNC1=CSNC1 | 0.53 ± 0.02 |
| C=C(C[NH2+][S-])N=N | 1.47 ± 0.02 |
| C=C(CN[S-])N=[NH2+] | 1.79 ± 0.09 |
| N[N-]C1CN=[S+]C1 | 1.92 ± 0.09 |

---

| isomer | energy |
|---|---|
| CC=C1S[C@H](C)[C@@H](C)S1 | 0.00 |
| C=C[C@]1(SCC)S[C@@H]1C | 0.96 ± 0.03 |
| C=CS/C(=C\C)SCC | 1.06 ± 0.03 |

---

| isomer | energy |
|---|---|
| C=CC(=C)C=N | 0.00 |
| C/C=C1/C=NC1 | 0.53 ± 0.02 |
| C/C=C1\C=NC1 | 0.54 ± 0.02 |
| C=CC1=CNC1 | 0.76 ± 0.02 |
| C1=C2CNC2C1 | 2.35 ± 0.02 |

---

| isomer | energy |
|---|---|
| CC1=C(P)C(C(F)=C=O)C1 | 0.00 |
| C=C/C(P)=C(\C)OC#CF | 1.82 ± 0.03 |
| CC1(OC#CF)CC=C1P | 2.02 ± 0.03 |

---

| isomer | energy |
|---|---|
| N=C1O[SiH](N)CS1 | 0.00 |
| C[SiH]1NOC(=N)S1 | 2.69 ± 0.02 |
| N=C1ON[SiH2]CS1 | 3.95 ± 0.02 |
| N#CON[SiH2]CS | 4.71 ± 0.02 |

---

| isomer | energy |
|---|---|
| CN(C=[NH2+])CCCl | 0.00 |
| ClCN1CC[NH2+]C1 | 0.57 ± 0.02 |
| C=[N+](CN)CCCl | 0.89 ± 0.02 |
| NC[N+]1(CCl)CC1 | 1.55 ± 0.02 |